Calculated relative energies of isomers, kcal/mol (electronic energies, gas phase; best shapes found; ±0.6 kcal/mol)

isomer,energy
C=C(C[SiH](O)F)OCC,0.0
C=C(CO[SiH2]F)OCC,25.9
C=C(C[SiH2]OF)OCC,143.9